Dissociation: 8 computed examples (electronic energies, gas phase; closed-shell steps only)

barrier in kJ/mol
- CC(=C=C(C)OON)CO → CC([O-])=C=C(C)CO.[NH2+]=O: 10 ± 3
- CN[C@@H](Br)[C@H](C)SCN → C/[NH+]=C/C(C)SCN.[Br-]: 82 ± 3
- NC[C@@H](CF)N[C@H](N)S → NCC(CF)NC=[NH2+].[SH-]: 116 ± 3
- CCN/C=C(/N)Cl → CCNC=C=[NH2+].[Cl-]: 145 ± 2
- C=CS/C(N)=C(\N)Br → C=CSC(N)=C=[NH2+].[Br-]: 145 ± 3
- C#CC(=[OH+])C[N+](=O)[O-] → C#CC(=C)O.O=[N+]=O: 184 ± 9
- COC(C)OCSN → C=[O+]C(C)OC.N[S-]: 243 ± 9
- C=C(N)SN → C=C=[NH2+].N[S-]: 302 ± 8